Calculated reactions, lowest barriers found (gas phase, electronic energies; products apart; closed-shell steps only)

Reactions of C[C@H](CN)[C@H](N)CCO
1. CC(/C=C/CO)CN.N; barrier 70.2 ± 0.6 kcal/mol   reaction energy 18.2 ± 0.6 kcal/mol
2. C=C(C)C(N)CCO.N; barrier 75.5 ± 0.7 kcal/mol   reaction energy 15.0 ± 0.6 kcal/mol
3. C/C(=C/CCO)CN.N; barrier 77.5 ± 0.6 kcal/mol   reaction energy 16.4 ± 0.6 kcal/mol
4. C=C[C@@H](N)[C@H](C)CN.O; barrier 77.5 ± 0.6 kcal/mol   reaction energy 13.5 ± 0.6 kcal/mol
5. C=O.C[C@@H](N)[C@H](C)CN; barrier 97.6 ± 0.6 kcal/mol   reaction energy 20.2 ± 0.6 kcal/mol
6. C.N/C=C\C(N)CCO; barrier 100.2 ± 2.1 kcal/mol   reaction energy 14.9 ± 0.6 kcal/mol
7. CC(C=N)CN.CCO; barrier 107.0 ± 0.6 kcal/mol   reaction energy 19.8 ± 0.6 kcal/mol
8. C[C@@H](CCO)[C@@H](N)CN; barrier 123.6 ± 0.7 kcal/mol   reaction energy 2.8 ± 0.6 kcal/mol

---

Reactions of C=N[C@H](OC)[C@@H](C)F
1. C/N=C/C(C)F.C=O; barrier 46.5 ± 0.6 kcal/mol   reaction energy 11.5 ± 0.6 kcal/mol
2. C=CC(N=C)OC.F; barrier 63.0 ± 0.6 kcal/mol   reaction energy 18.3 ± 0.6 kcal/mol
3. C/N=C/OC.C=CF; barrier 63.1 ± 0.6 kcal/mol   reaction energy 17.1 ± 0.6 kcal/mol
4. C=N/C(=C/C)OC.F; barrier 65.3 ± 0.6 kcal/mol   reaction energy 13.0 ± 0.6 kcal/mol
5. C=N[C@@H](C)[C@@H](F)OC; barrier 80.5 ± 0.6 kcal/mol   reaction energy -3.1 ± 0.6 kcal/mol
6. C.C=NC(=O)C(C)F; barrier 90.7 ± 2.1 kcal/mol   reaction energy -5.4 ± 0.6 kcal/mol